Addition, calculated (gas phase, electronic energies; relative to separate molecules; from a machine-learned potential)

(barrier; kcal/mol)
CC(=O)NCS.O=COO → CC(O)(NCS)OOC=O: 30 ± 1
CP(C)CS.Oc1ccccc1 → CP(C)CSC1C=C(O)C=CC1: 54 ± 2
C1=CCC=C1.[SiH3]CS → [SiH3]CSC1CC=CC1: 45 ± 1
C=CO.CC(=O)CS → C=C(CS)OCCO: 52 ± 1
C=CC(=C)OC.CC(=O)CS → C=C(CCOC(=C)CS)OC: 46 ± 1
C=COC.OCCCS → COCCSCCCO: 55 ± 1
Br.CCCN=[N+]=[N-] → CCC/N=[N+](/[NH-])Br: 30 ± 1
C=CCS.Cl → CC(Cl)CS: 35 ± 1